[1,2] shift of a group: 10 computed examples (gas phase, electronic energies; closed-shell steps only; machine-learned potential)

(barrier, reaction energy; eV)
CBC(=O)C(Cl)CCl → C[BH-](C#[O+])C(Cl)CCl: 0.88 ± 0.02, -0.63 ± 0.02
COOP(C)N → COP(C)(N)=O: 0.89 ± 0.09, -4.41 ± 0.02
CP(C)NS → CP(C)(=N)S: 2.40 ± 0.09, -0.71 ± 0.02
CC1=NNSC1(C)F → CC1=NN[S+](F)[C-]1C: 1.49 ± 0.03, 0.09 ± 0.03
C[C@@H]1SN(C)[C@@]1(C)NCl → CC1C(C)(NCl)[N+]1(C)[S-]: 2.11 ± 0.09, 0.95 ± 0.03
C=C/C=C/C([O-])CC#N → [CH2-]/C=C\C(C=O)CC#N: 0.85 ± 0.03, 0.18 ± 0.03
O=C1OCSCP1F → [CH2-][S+]1CP(F)C(=O)O1: 1.88 ± 0.02, 1.49 ± 0.02
CC#CC(=O)B(C)CC → CC#C[B-](C)(C#[O+])CC: 0.58 ± 0.03, -0.69 ± 0.03
CC(C)(/N=N/[C@@H](S)Br)[C@H](O)Cl → CC(C)(/N=N/[CH-][SH+]Br)C(O)Cl: 1.82 ± 0.09, 1.13 ± 0.03
CCNC(C)(F)C#CO → CCN/C(C)=C(/F)[C]O: 1.89 ± 0.03, 0.43 ± 0.03